Isomers, calculated energies in kJ/mol (electronic energies, gas phase; best shapes found; from a machine-learned potential, ±3 kJ/mol)

C#CCOCCC1CS1 < C#CCO/C=C/CCS < C#CCOC/C=C\CS
0, 8, 22